Computed reactions, easiest found (gas phase, no zero-point energy; reactants and products apart; closed-shell steps only; machine-learned potential)

Reactions of CC#CN(C)P.C[C@@H]1O[C@H]1OBr

| product | barrier (eV) | reaction energy (eV) |
|---|---|---|
| CC#CN(C)[C@@H](C)[C@@H](OP)OBr | 1.70 ± 0.04 | -1.46 ± 0.04 |
| CC1=C(N(C)P)O[C@@H](OBr)[C@@H]1C | 1.87 ± 0.04 | -2.98 ± 0.04 |
| C[C@H]([C]N(C)P)[C@@]1(C)O[C@H]1OBr | 2.61 ± 0.04 | -0.25 ± 0.04 |

Reactions of C[C@@H]1NCN[C@H](ON)[C@H]1O

| product | barrier (eV) | reaction energy (eV) |
|---|---|---|
| C[C@@H]1NCN[C@H]2O[C@@H]12.NO | 2.61 ± 0.03 | +1.31 ± 0.03 |
| C=N[C@@H](C)[C@H](O)[C@H](N)ON | 2.74 ± 0.03 | +0.53 ± 0.03 |
| C=C[C@H](O)[C@H](NCN)ON | 3.34 ± 0.03 | +0.92 ± 0.03 |
| C[C@H](NC=N)[C@H](O)CON | 3.99 ± 0.09 | +0.18 ± 0.03 |